Addition: 10 computed examples (gas phase, electronic energies; relative to separate molecules; closed-shell steps only; from a machine-learned potential, ±0.8 kcal/mol)

(reaction energy; kcal/mol)
C=C/C(S)=C/C.SC1=C(Cl)OC1 | C=C[C@@](S)(CC)[C@@]1(Cl)OC=C1S | -18.9
COC(S)C#N.O=CC/C=C/O | COC(S)=C=NC(O)C/C=C/O | 11.1
CCC#CCC.CSC1=NC1C | CC/C=C(\CC)N1C(C)=C1SC | 0.7
C=C(CS)NO.NSC1=NC1 | NSC1CN1C/C(CS)=N\O | -31.4
C=CNC(C)F.CC#CCSC | C=C[NH+](/C(C)=[C-]/CSC)C(C)F | 43.4
C=C1CCC1P.O=CC1=NOO1 | C=C1CCC1POCC1=NOO1 | -27.1
C#CC(F)SC.C[SiH2]SBO | C[SiH2]SBO/C=C/C(F)SC | -29.9
C=C(N)OC=N.S=C(Br)C1CS1 | C=C(NS[C@@H](Br)[C@@H]1CS1)OC=N | -8.0
CC(O)NS.Oc1ccco1 | C[C@@H](O)N(S)[C@@H]1C=C(O)OC1 | -5.3
CNC(=N)C=O.FC1=NC1Cl | CNC(=N)COC1(F)N=C1Cl | -14.4